Calculated reaction energies (electronic energies, gas phase; products apart; closed-shell steps only; ±0.3 kcal/mol)

Reactions of CC(N)(F)Cl

| product | reaction energy (kcal/mol) |
|---|---|
| CC(=N)F.Cl | 10.4 |
| CC(=N)Cl.F | 10.5 |
| C=C(N)Cl.F | 20.0 |
| C=C(N)F.Cl | 21.9 |

Reactions of COCCCCCCS

| product | reaction energy (kcal/mol) |
|---|---|
| C=S.CCCCCOC | 26.9 |
| C.O=CCCCCCS | -1.7 |